Computed reactions and their energies (electronic energies, gas phase; products apart; closed-shell steps only)

c1ccc2c(C3CO3)cccc2c1
- O=CCc1cccc2ccccc12: energy change -21.3 ± 0.5 kcal/mol
- CC(=O)c1cccc2ccccc12: energy change -27.6 ± 0.5 kcal/mol
- O=C/C=C1\CC=Cc2ccccc21: energy change -2.8 ± 0.5 kcal/mol

* * *

C/N=C/C(C)=C=O
- CC1=CN(C)C1=O: energy change 7.7 ± 0.5 kcal/mol  (ring closure (ring of 4))
- CN=C=C(C)C=O: energy change 4.5 ± 0.5 kcal/mol  ([1,3] hydrogen shift)
- C=C(C=O)/C=N/C: energy change 2.3 ± 0.5 kcal/mol  ([1,3] hydrogen shift)
- C/N=C/C1CC1=O: energy change 24.0 ± 0.5 kcal/mol

* * *

C[C@@]1(F)CC=C2[C@@H](C1)[C@@]2(N)Cl
- C[C@@]1(F)CC=C2C(=N)[C@@H]2C1.Cl: energy change 23.9 ± 0.8 kcal/mol  (loss of hydrogen chloride)
- C[C@@]1(F)CC=C[C@H](C(=N)Cl)C1: energy change -37.2 ± 0.8 kcal/mol
- CC1=C[C@@H]2C(=CC1)[C@]2(N)Cl.F: energy change 15.1 ± 0.8 kcal/mol  (loss of hydrogen fluoride)
- C=C1CC=C2[C@@H](C1)[C@@]2(N)Cl.F: energy change 16.9 ± 0.8 kcal/mol  (loss of hydrogen fluoride)
- C=C(C)F.C=CC1=CC1(N)Cl: energy change 41.7 ± 0.8 kcal/mol  (retro-[4+2] cycloaddition)

* * *

NCc1cccc2ccccc12
- C1=CC2=CC=C[C@@H]3NCC(=C1)[C@@H]23: energy change 47.9 ± 0.8 kcal/mol

* * *

C=NCC(C)C#CC
- C=NCC(C)=C=CC: energy change 1.4 ± 0.6 kcal/mol  ([3,3] sigmatropic shift)
- C=CC#CC.C=NC: energy change 24.4 ± 0.6 kcal/mol
- C=N[C@@H]1/C(=C/C)[C@H]1C: energy change 6.0 ± 0.6 kcal/mol
- CC1=CC(C)C=NC1: energy change -35.7 ± 0.6 kcal/mol

* * *

CNC[C@@H]1PNC[C@H]1F
- CNCC1=CCNP1.F: energy change 11.4 ± 0.7 kcal/mol  (loss of hydrogen fluoride)
- CNCC1C=CNP1.F: energy change 9.3 ± 0.6 kcal/mol  (loss of hydrogen fluoride)
- CNCC1P[NH2+]C[C-]1F: energy change 71.3 ± 0.6 kcal/mol  (hydrogen shift)

* * *

CC[C@@]1(CN)CC[C@@H](O)C1
- CCC1(CN)C=CCC1.O: energy change 12.0 ± 0.7 kcal/mol  (loss of water)
- CCC(CC)(CN)CC=O: energy change 9.1 ± 0.7 kcal/mol
- CCC(C)(CN)CCC=O: energy change 7.2 ± 0.7 kcal/mol
- CC[C@@]1(N)CCC[C@@H](O)C1: energy change -8.3 ± 0.7 kcal/mol

* * *

C#CC(C)/N=C(\N)CCl
- C#C.C/C=N\C(=N)CCl: energy change 28.0 ± 0.6 kcal/mol  (loss of acetylene)
- C=C1C(C)N1C(=N)CCl: energy change 9.6 ± 0.6 kcal/mol
- C.C#C/C=N\C(=N)CCl: energy change 25.0 ± 0.6 kcal/mol  (loss of methane)

* * *

C=C(C)CN[SiH2]C
- C[SiH]1NCC1(C)C: energy change -5.6 ± 0.5 kcal/mol
- C=C(C)C.C[SiH]=N: energy change 32.3 ± 0.5 kcal/mol
- C[C@@H]1CN[Si@@H](C)C1: energy change -23.5 ± 0.5 kcal/mol
- C=C(C)C[NH2+][SiH2][CH2-]: energy change 51.9 ± 0.5 kcal/mol  ([1,3] hydrogen shift)
- C[SiH2]/N=C\C(C)C: energy change -1.2 ± 0.5 kcal/mol
- C.C=C1CN[SiH2]C1: energy change 8.4 ± 0.5 kcal/mol  (loss of methane)
- C=C(C)C=N.C[SiH3]: energy change 34.1 ± 0.5 kcal/mol

* * *

C[C@@]1(S)CC[C@]1(N)C(=O)O
- CC([S-])CCC(=[NH2+])C(=O)O: energy change 32.0 ± 2.1 kcal/mol
- CCC(N)(C(=O)O)C(C)=S: energy change -4.2 ± 0.7 kcal/mol
- CCC(C)(S)C(=N)C(=O)O: energy change -4.0 ± 0.7 kcal/mol

* * *

N[C@@H]1C=C(CF)[C@H]1Br
- N/C=C/C(=C/Br)CF: energy change -9.1 ± 0.6 kcal/mol  (ring opening)
- N=C/C=C(/CF)CBr: energy change -9.5 ± 0.6 kcal/mol

* * *

C=C(C)C(C)(O)P(C)O
- C=PC(C)(O)C(=C)C.O: energy change 39.8 ± 0.6 kcal/mol  (loss of water)
- C=C(C)C(=C)P(C)O.O: energy change 12.2 ± 0.6 kcal/mol  (loss of water)
- CP(O)C1(C)OC1(C)C: energy change 9.1 ± 0.6 kcal/mol
- C[C@@H]1COP(C)[C@@]1(C)O: energy change -3.7 ± 0.6 kcal/mol
- C=C(C)C(C)=O.CPO: energy change 14.2 ± 0.6 kcal/mol
- C.C=C(C)C(=O)P(C)O: energy change 5.9 ± 0.6 kcal/mol  (loss of methane)